Calculated reaction energies (gas phase, no zero-point energy; products apart; closed-shell steps only)

reaction, reaction energy (kcal/mol)
NC1CC(=O)N1>>C=CN.N=C=O  10.3 ± 0.4
NC1CC(=O)N1>>C=C=O.N=CN  25.5 ± 0.4
NC1CC(=O)N1>>NC1CC(O)=N1  15.3 ± 0.4
NC1CC(=O)N1>>CC(=O)NC=N  -12.6 ± 0.4
CO[C@@]1(C)O[C@]1(C)Br>>COC(C)(Br)C(C)=O  -19.9 ± 0.6
CO[C@@]1(C)O[C@]1(C)Br>>C=C(Br)C(C)(O)OC  -5.4 ± 0.6
CO[C@@]1(C)O[C@]1(C)Br>>C[C@@](O)(Br)[C@]1(C)CO1  -6.1 ± 0.6
CO[C@@]1(C)O[C@]1(C)Br>>C=C1OC1(C)Br.CO  33.4 ± 0.6
NC(=O)O/C=N/O>>NC(=O)N(O)C=O  -11.5 ± 0.5
NC(=O)O/C=N/O>>N=C=O.O/C=N/O  16.1 ± 0.5
NC(=O)O/C=N/O>>N=C(O)O/C=N/O  19.6 ± 0.5
NC(=O)O/C=N/O>>N#COC(N)=O.O  -16.8 ± 0.5
C=NCC(O)/C=C/OC>>C=NC.CO/C=C/C=O  10.8 ± 0.6
C=NCC(O)/C=C/OC>>CO[C@@H]1[C@H]2CN1C[C@H]2O  1.6 ± 0.6
C=NCC(O)/C=C/OC>>C=NC.COC=C=CO  38.7 ± 0.6
C=NCC(O)/C=C/OC>>C=COC.C=NCC=O  18.0 ± 0.6
C=NCC(O)/C=C/OC>>C=N/C=C/C=C/OC.O  6.4 ± 0.6
C=NCC(O)/C=C/OC>>CO[C@@H]1CN=C[C@H](O)C1  -18.8 ± 0.6
C=C(O)O/C=C/C(=S)ON>>C=C=O.NOC(=S)CC=O  6.7 ± 0.7
C=C(O)O/C=C/C(=S)ON>>C=C=O.NOC(=S)/C=C/O  8.7 ± 0.7
C=C(O)O/C=C/C(=S)ON>>C#CC(=S)ON.CC(=O)O  11.2 ± 0.7
C=C(O)O/C=C/C(=S)ON>>C=C(O)OCC=C=S.N=O  44.8 ± 0.7
N=NC#CC(=O)CCN=N>>N=NC1=C=C([O-])CCN=[NH+]1  14.3 ± 0.7
N=NC#CC(=O)CCN=N>>N=NC#CC(=O)C/C=N/N  -4.9 ± 0.7
N=NC#CC(=O)CCN=N>>CCC(=O)C#CN=N.N#N  -55.2 ± 0.7
ClCC1CCC2[NH2+][BH-]12>>NB1CCCC1CCl  -37.8 ± 0.6
ClCC1CCC2[NH2+][BH-]12>>BC(CCl)CCC=N  31.8 ± 0.6
ClCC1CCC2[NH2+][BH-]12>>C=CCC(BN)CCl  -13.4 ± 0.6
ClCC1CCC2[NH2+][BH-]12>>ClCC1BNCCC1  -28.9 ± 0.6
ClCC1CCC2[NH2+][BH-]12>>CCC(N)/B=C/CCl  41.8 ± 0.6
CN(C)[C@@H]1C(=O)N[C@H]1CC#N>>CN(C)[C@@H]1C(O)=N[C@H]1CC#N  14.3 ± 0.8
CN(C)[C@@H]1C(=O)N[C@H]1CC#N>>CN(C)C=C=O.N#CCC=N  43.9 ± 0.8
CN(C)[C@@H]1C(=O)N[C@H]1CC#N>>CN(C)[C@@H]1C(=O)N2C(=N)C[C@@H]12  29.5 ± 0.8
CN(C)[C@@H]1C(=O)N[C@H]1CC#N>>CN(C)[C@@H]1C(=O)N[C@H]1C=C=N  25.6 ± 0.8
O=C1N[C@@H](O)[C@@H]1CF>>N=C=O.O/C=C/CF  12.2 ± 0.6
O=C1N[C@@H](O)[C@@H]1CF>>N=CO.O=C=CCF  26.4 ± 0.6
O=C1N[C@@H](O)[C@@H]1CF>>C=C1C(=O)NC1O.F  14.2 ± 0.6
O=C1N[C@@H](O)[C@@H]1CF>>O.O=C1N=CC1CF  29.8 ± 0.6
O=C1N[C@@H](O)[C@@H]1CF>>OC1=N[C@@H](O)[C@@H]1CF  16.5 ± 0.6
S=NSC#COC1C=C1>>O=C=C(SN=S)C1C=C1  -40.3 ± 2.1
CC1=C(S)CC(F)=C1>>CC1=CC(F)=CC1S  1.6 ± 0.6
CC1=C(S)CC(F)=C1>>CC1=CC(F)C=C1S  3.5 ± 0.6
CC1(O)BC(=O)O1>>C[BH-](C#[O+])C(=O)O  -41.7 ± 0.5
CC1(O)BC(=O)O1>>O=C(O)C[BH2-]C#[O+]  -41.3 ± 0.5